Computed reactions and their energies (electronic energies, gas phase; reactants and products apart; closed-shell steps only)

# CNCC(C)CC=C=O
- CC1CC([C-]=O)[NH+](C)C1: reaction energy +40.3 ± 0.7 kcal/mol  (ring closure (ring of 5))
- C=C(C)CNC.C=C=O: reaction energy +20.7 ± 0.6 kcal/mol  (loss of ketene)
- C=NC.CCCC=C=O: reaction energy +19.5 ± 0.6 kcal/mol
- CCC(C=C=O)CNC: reaction energy -0.2 ± 0.6 kcal/mol
# CSC(=O)CNC(C)=O.NN
- CSC(O)(CNC(C)=O)NN: reaction energy -6.4 ± 0.8 kcal/mol  (addition)
- CSC(=O)CNC(C)(O)NN: reaction energy +2.5 ± 0.8 kcal/mol  (addition)
- C.CSC(=O)CNC(=O)NN: reaction energy -10.9 ± 0.8 kcal/mol
# C[C@@H](F)[C@@]1(O)N[SiH2]1
- C/C=C(\O)N[SiH2]F: reaction energy -72.9 ± 0.5 kcal/mol
- CC(F)/C(O)=[NH+]/[SiH2-]: reaction energy -0.2 ± 0.5 kcal/mol  (ring opening)
- CC(F)C(=O)[SiH2]N: reaction energy -31.1 ± 0.5 kcal/mol
- CC(F)C1=N[SiH2]1.O: reaction energy +13.7 ± 0.5 kcal/mol  (loss of water)
# C=CC=C.CC#CCC(=O)SC
- C=CC(C)O/C(=C\C#CC)SC: reaction energy +2.0 ± 0.8 kcal/mol  (addition)
- CC#CCC(=O)SCC/C=C\C: reaction energy -20.6 ± 0.8 kcal/mol  (addition)
- C=CCCC(C#CC)C(=O)SC: reaction energy -20.8 ± 0.8 kcal/mol  (addition)
# C=CC=C.C=CCC(=O)SC
- CSC(=O)CC1CC=CCC1: reaction energy -44.9 ± 0.8 kcal/mol  ([4+2] cycloaddition)
- C=C=CCC(C)CC(=O)SC: reaction energy -13.1 ± 0.8 kcal/mol  (addition)
- C=C=CCC(O)(CC=C)SC: reaction energy +9.4 ± 0.8 kcal/mol  (addition)
- C=CCC(C=C)CC(=O)SC: reaction energy -21.2 ± 0.8 kcal/mol
# C=C1CCP1.OPC(F)N=S
- OP/C(F)=N\SCC1CCP1: reaction energy -46.7 ± 2.1 kcal/mol  (addition)
# Br.CSC(=O)Cc1ccc(N)cc1
- CSC(=O)CC1=CC=C(N)CC1Br: reaction energy +7.8 ± 0.9 kcal/mol  (addition)
- CSC(=O)CC1(Br)C=CC(N)=CC1: reaction energy +12.8 ± 1.0 kcal/mol  (addition)
# CC1=C2C[SiH]12.Cl[C@@H]1S[C@@]12CS2
- C=C1S[Si@H](CC#CC)S[C@H]1Cl: reaction energy -103.5 ± 0.8 kcal/mol
- CC#CCC[C@]1([S+]=[SiH-])S[C@H]1Cl: reaction energy -47.8 ± 0.8 kcal/mol
# COOC(=O)Cc1ccc(F)cc1
- C=O.O=C(O)Cc1ccc(F)cc1: reaction energy -49.2 ± 0.9 kcal/mol  (loss of formaldehyde)
# C=P.CSC(=O)CP(C)C
- CPO/C(=C/P(C)C)SC: reaction energy -13.3 ± 0.7 kcal/mol  (addition)
- CS/C(=C/P(C)C)OCP: reaction energy +7.2 ± 0.7 kcal/mol  (addition)
- C=POC(CP(C)C)SC: reaction energy -13.9 ± 0.7 kcal/mol  (addition)
- CSC1(O)CP(C)CCP1: reaction energy -22.0 ± 0.7 kcal/mol
- CPCSC(=O)CP(C)C: reaction energy -27.7 ± 0.7 kcal/mol  (addition)
# CS.CSC(=O)CC1CO1
- CSC(O)(CC1CO1)SC: reaction energy -3.5 ± 0.7 kcal/mol  (addition)
- CC1CO1.CSC(=O)SC: reaction energy -5.3 ± 0.7 kcal/mol
- CSO[C@@H](C[C@@H]1CO1)SC: reaction energy +14.9 ± 0.7 kcal/mol  (addition)
# CN=[N+]=[N-].CSC(=O)CCO
- CSC1(CCO)ON=NN1C: reaction energy +13.9 ± 0.8 kcal/mol  ([3+2] cycloaddition)
- CSC1(CCO)N=NN(C)O1: reaction energy +22.9 ± 0.8 kcal/mol  ([3+2] cycloaddition)
- C/N=N/N(SC)C(=O)CCO: reaction energy -3.9 ± 0.8 kcal/mol
- C/N=N\N(C)SC(=O)CCO: reaction energy +15.8 ± 0.8 kcal/mol
- COC(CCO)(N=[N+]=[N-])SC: reaction energy +7.1 ± 0.8 kcal/mol